[1,3] shift of a group, calculated (gas phase, no zero-point energy; closed-shell steps only; from a machine-learned potential)

reaction energy, barrier in kcal/mol
C1=NPCO1>>O=CN1CP1  11 ± 1  56 ± 1
C[C@@H]1C[C@@H](Br)C(F)=C1S>>C[C@]1(F)C(S)=CC[C@H]1Br  -1 ± 1  85 ± 2
CC(C)OS(=O)(=O)O>>CC(C)[OH+]S(=O)(=O)[O-]  14 ± 1  54 ± 1
COC1=C(CO)CC=N1>>CC1(CO)CC=NC1=O  -27 ± 1  74 ± 1
C=C(NC)OCS>>CNC(=O)CCS  -36 ± 1  55 ± 2
C#CC1(OC)CC1>>COC=C=C1CC1  7 ± 1  73 ± 1
O=CCC#CCF>>C=C=C(F)CC=O  0 ± 1  67 ± 1
NC1C=CSS1>>N[C@@H]1S[C@@H]1C=S  18 ± 1  57 ± 2
FOC1=CCSC1=S>>O=C1C(=S)SCC1F  -77 ± 1  19 ± 2
Cn1ccc(=O)s1>>C/N=C/C1SC1=O  22 ± 1  58 ± 2